COC(=O)OCCO with 10 partners: lowest calculated barriers found (electronic energies, gas phase; reactants and products apart; machine-learned potential)

| partner | products | barrier (kJ/mol) | reaction energy (kJ/mol) |
|---|---|---|---|
| dimethylborane | COC(OCCO)OB(C)C | 62 ± 3 | -132 ± 3 |
| hydroxyborane | COC(OBO)OCCO | 73 ± 3 | -120 ± 3 |
| acetic acid | COC(O)(OCCO)OC(C)=O | 79 ± 2 | 44 ± 2 |
| vinyl alcohol | COC(O)(CC=O)OCCO | 122 ± 2 | -15 ± 2 |
| methylamine | CNC(=O)OC.OCCO | 150 ± 3 | -21 ± 3 |
| methanethiol | COC(O)(OCCO)SC | 170 ± 3 | 37 ± 3 |
| ethanol | CCOC(O)(OC)OCCO | 180 ± 2 | 18 ± 2 |
| methyl vinyl ether | COC(=O)OCCOC(C)OC | 188 ± 2 | -87 ± 2 |
| imidazole | COC(O)(OCCO)n1ccnc1 | 211 ± 4 | 38 ± 4 |
| isoprene | C/C=C(/C)CC(O)COC(=O)OC | 212 ± 9 | -101 ± 2 |